Easiest computed reactions found for CC(=O)CCC(=O)O, by partner (gas phase, no zero-point energy; relative to separate molecules; machine-learned potential, ±0.7 kcal/mol)

dimethylborane: CB(C)OC(C)CCC(=O)O, barrier 7.2 kcal/mol, ΔE -50.7 kcal/mol
phosphaethene: CPOC(=O)CCC(C)=O, barrier 12.7 kcal/mol, ΔE -33.5 kcal/mol
formic acid: CC(=O)CCC(=O)OC(O)O, barrier 15.2 kcal/mol, ΔE 1.1 kcal/mol
methylamine: CNC(C)(O)CCC(=O)O, barrier 31.1 kcal/mol, ΔE -8.2 kcal/mol
dimethylamine: CC(=O)CCC(O)(O)N(C)C, barrier 34.4 kcal/mol, ΔE 1.0 kcal/mol
ammonia: CC(N)(O)CCC(=O)O, barrier 36.0 kcal/mol, ΔE -5.4 kcal/mol
furan: CC(=O)CCC(=O)OC1CC=CO1, barrier 37.5 kcal/mol, ΔE -1.1 kcal/mol
methanethiol: CSC(C)(O)CCC(=O)O, barrier 38.9 kcal/mol, ΔE -11.0 kcal/mol
phenol: CC(=O)CCC(O)(O)C1C=CC=CC1=O, barrier 43.8 kcal/mol, ΔE 18.6 kcal/mol